Isomers, calculated energies in kJ/mol (electronic energies, gas phase; best shapes found; ±3 kJ/mol)

CCC#CC(=N)OC  0
COC(=N)C=C1CC1  16
C=CC#CC(N)OC  71
COC(N)=C=C1CC1  133

---

C/C=C(C=O)\N=C(/C)N(C)O  0
C=C(/N=C(\C=O)CC)N(C)O  67
C=C/C(C=O)=N\C(C)N(C)O  76

---

CCC(C)(NC=O)O[SiH3]  0
C[C@H]1OCN[C@@]1(C)[SiH2]O  24
C[C@H]1OCN[C@@]1(C)O[SiH3]  57
C=N[C@@](C)(O[SiH3])[C@@H](C)O  96
CCOC/N=C(/C)O[SiH3]  104
C=CC(C)(NCO)O[SiH3]  109

---

CCC#C/C(=N\C)C(C)F  0
C=NC(=C=CCC)C(C)F  20
CCC1=C=C(C(C)F)NC1  60

---

Oc1cn[nH]n1  0
O=C1CN=NN1  32
Oc1cnn[nH]1  32
OC1C=NN=N1  144
[O-]C1=CN=N[NH2+]1  155
[OH2+]c1cn[n-]n1  308

---

c1coc(-c2cn[nH]n2)c1  0
c1coc(-c2cnn[nH]2)c1  16
C1=CO/C(=C2\C=NN=N2)C1  142
O/C=C\C=C=C1C=NN=N1  261

---

CCC(=O)C1OCCS1  0
CC/C(O)=C1\OCCS1  39
C=COC(=S)C(O)CC  58
CCC([O-])C1=[S+]CCO1  205

---

CC(=C=CBCl)N=C=O  0
CC1=NC(=O)B/C1=C/Cl  78
BC(Cl)=C=C(C)N=C=O  166
C/C(N=C=O)=C1/BC1Cl  170
CC1=NC(=O)[C@]12B[C@@H]2Cl  236

---

C=C(O)/C=C/N=C=O  0
C=C(O)/C=C\N=C=O  2
CC(=O)C1C=NC1=O  54
C=C(O)C1C=NC1=O  103
C=C(O)C1=C(O)N=C1  256

---

Cc1cn[nH]n1  0
Cc1cnn[nH]1  17
CC1C=NN=N1  121
C=C1C=NNN1  155